Easiest reactions found, calculated (electronic energies, gas phase; reactants and products apart; closed-shell steps only; from a machine-learned potential)

reaction, barrier, reaction energy (eV)
CC(Br)CCP(C)F >> Br.C/C=C/CP(C)F  2.22 ± 0.03  0.91 ± 0.03
CC(Br)CCP(C)F >> Br.C=CCCP(C)F  2.28 ± 0.02  1.04 ± 0.03
CC(Br)CCP(C)F >> C/P=C/CC(C)Br.F  2.79 ± 0.02  1.75 ± 0.02
CC(Br)CCP(C)F >> C=PCCC(C)Br.F  2.84 ± 0.02  1.82 ± 0.02
CC(Br)CCP(C)F >> CC(CBr)CP(C)F  3.06 ± 0.03  0.04 ± 0.02
C=C1[C@@H](C)[C@]2(S)C[C@@]1(C)NO2 >> C=C1[C@@H](C)C(=S)C[C@@]1(C)NO  1.73 ± 0.03  0.06 ± 0.03
C=C1[C@@H](C)[C@]2(S)C[C@@]1(C)NO2 >> C=C1C(C)C(=S)ONC1(C)C  2.99 ± 0.03  -0.12 ± 0.03
C=C1[C@@H](C)[C@]2(S)C[C@@]1(C)NO2 >> C=C(CC)C1(C)CC(=S)ON1  2.99 ± 0.04  -0.01 ± 0.03
C=C1OOC1=C=C=O.C=N/C(C)=C/C >> C=N[C@@]1(C)CC2=C(OO2)C(=C=O)[C@@H]1C  1.23 ± 0.10  -1.38 ± 0.04
C=C1OOC1=C=C=O.C=N/C(C)=C/C >> C=NC(=C)[C@@H](C)[C@@]1(C)OOC1=C=C=O  1.36 ± 0.04  -1.22 ± 0.04
C=C(S)C(C)(S)/C=C/F >> C[C@@]1(S)C(=S)C[C@@H]1CF  1.84 ± 0.03  -0.23 ± 0.03
C=C(S)C(C)(S)/C=C/F >> C[C@]1(/C=C/F)S[C@@]1(C)S  2.07 ± 0.03  -0.23 ± 0.03
C=C(S)C(C)(S)/C=C/F >> C[C@@]1(S)[C@@H]2[C@@H](F)C[C@@]21S  2.13 ± 0.03  0.30 ± 0.03
C=C(S)C(C)(S)/C=C/F >> C=C1S[C@@H](F)C[C@]1(C)S  2.24 ± 0.09  -1.03 ± 0.03
C=C(S)C(C)(S)/C=C/F >> CC(=S)C(C)(S)/C=C/F  2.44 ± 0.03  -0.16 ± 0.03
C=C(S)C(C)(S)/C=C/F >> C=CS.CC(=S)/C=C/F  3.27 ± 0.03  0.71 ± 0.03
CC#CC(C)C(=S)C(C)=O >> CC#C/C(C)=C1/SC1(C)O  1.77 ± 0.03  0.42 ± 0.03
CC#CC(C)C(=S)C(C)=O >> CC(=O)C1SC(C)=C=C1C  1.98 ± 0.03  0.77 ± 0.03
CC#CC(C)C(=S)C(C)=O >> C=C(O)C(=S)C(C)C#CC  3.04 ± 0.03  0.24 ± 0.03
C/C=C(\O)[C@@H](N=C=N)[C@@H](C)O >> C/C=C1\OC(N)=N[C@H]1[C@@H](C)O  2.27 ± 0.03  -0.92 ± 0.03
C/C=C(\O)[C@@H](N=C=N)[C@@H](C)O >> C/C=C(O)/C=N/C=N.CC=O  2.62 ± 0.03  0.52 ± 0.03
C/C=C(\O)[C@@H](N=C=N)[C@@H](C)O >> CCC(=O)[C@@H](N=C=N)[C@@H](C)O  2.96 ± 0.03  -0.44 ± 0.03
O=CP12=NC1C2.SC#CC1CC1 >> O=CP1CCN1C(=C=S)C1CC1  1.00 ± 0.04  -1.29 ± 0.04
O=CP12=NC1C2.SC#CC1CC1 >> O=CP1CC(C(S)=C=C2CC2)N1  1.32 ± 0.04  -0.74 ± 0.04
O=CP12=NC1C2.SC#CC1CC1 >> S=C=C(OCP12=NC1C2)C1CC1  1.47 ± 0.04  -0.66 ± 0.04
C/N=C(\N)CCl.FC1=CCN1 >> CN[C@@](N)(CCl)[C@H]1CN=C1F  1.13 ± 0.03  -0.92 ± 0.03
C/N=C(\N)CCl.FC1=CCN1 >> CN[C@@](N)(CCl)[C@@]1(F)C=CN1  2.11 ± 0.04  -0.49 ± 0.03
C/N=C(\N)CCl.FC1=CCN1 >> CN(C(=N)CCl)[C@@H]1CN[C@H]1F  2.31 ± 0.03  -1.00 ± 0.03
C=C(C)C(F)SCCC >> C=C(C)C(F)S.C=CC  3.34 ± 0.03  1.01 ± 0.03
C=CC(N)(OCC)C(C)=S >> C=C/C(N)=C(/C)S.CC=O  1.42 ± 0.03  0.17 ± 0.03
C=CC(N)(OCC)C(C)=S >> C/C=C(\N)C(C)=S.CC=O  2.00 ± 0.03  -0.17 ± 0.03
C=CC(N)(OCC)C(C)=S >> C=CC(=N)C(C)=S.CCO  2.29 ± 0.03  0.54 ± 0.03
C=CC(N)(OCC)C(C)=S >> C=CC(N)(OCC)C(=C)S  2.60 ± 0.03  0.16 ± 0.03
C=CC(N)(OCC)C(C)=S >> C=[C-]C([NH3+])(OCC)C(C)=S  2.96 ± 0.03  2.51 ± 0.03
C=CC(N)(OCC)C(C)=S >> C=C.C=CC(N)(O)C(C)=S  3.08 ± 0.03  0.65 ± 0.03
CC(C)OCSC(C)C=O >> C/C=C\O.CC(C)OC=S  2.05 ± 0.03  0.69 ± 0.03
CC(C)OCSC(C)C=O >> CC(=S)C=O.COC(C)C  2.67 ± 0.03  0.95 ± 0.03
CC(C)OCSC(C)C=O >> C/C(=C\O)SCOC(C)C  3.05 ± 0.03  0.37 ± 0.03
CC(C)OCSC(C)C=O >> C=O.C[CH-]/[S+]=C/OC(C)C  3.23 ± 0.03  2.99 ± 0.03
CC(C)OCSC(C)C=O >> CC(C)=O.CSC(C)C=O  3.48 ± 0.03  -0.02 ± 0.03
C/N=N\C(C)=C/S >> C=N/N=C(/C)CS  1.68 ± 0.02  -0.62 ± 0.02
C/N=N\C(C)=C/S >> CC1=NN(C)C1S  1.98 ± 0.09  -0.14 ± 0.02
C/N=N\C(C)=C/S >> CC1=NN(C)SC1  1.99 ± 0.02  -0.84 ± 0.02
C/N=N\C(C)=C/S >> C/C=C/S.C=[N+]=[N-]  2.23 ± 0.02  0.51 ± 0.02